Lowest calculated barriers found (electronic energies, gas phase; relative to the pair in contact; products in contact; ±0.6 kcal/mol)

reaction, barrier, reaction energy (kcal/mol)
C=CC1=CCC1.[CH2-]C#N -> [CH2-]/C=C1\CCC1CC#N | 6.0 | -11.9
C=CC1=CCC1.[CH2-]C#N -> [CH2-]/C=C1/CCC1CC#N | 9.1 | -12.1
C=CC1=CCC1.[CH2-]C#N -> [CH2-]C(CC#N)C1=CCC1 | 16.6 | +10.3
C=CC1=CCC1.[CH2-]C#N -> C=C[C-]1C=CC1.CC#N | 18.8 | +4.6
C=CC1=CCC1.[CH2-]C#N -> C=CC1(CC#N)[CH-]CC1 | 19.4 | +7.6
C=CC1=CCC1.[CH2-]C#N -> CC#N.[CH-]=CC1=CCC1 | 25.3 | +21.4
CS(=O)C1=CCC1.[CH2-]C#N -> C/S([O-])=C1\CCC1CC#N | 7.3 | -20.2
CS(=O)C1=CCC1.[CH2-]C#N -> CS[O-].N#CCC1=CCC1 | 10.2 | -23.8
CS(=O)C1=CCC1.[CH2-]C#N -> C=S([O-])C1=CCC1.CC#N | 13.7 | +3.8
CS(=O)C1=CCC1.[CH2-]C#N -> [CH2-]/C(=C\CCC#N)S(C)=O | 39.4 | -27.6